Computed reactions and their energies (electronic energies, gas phase; products apart; closed-shell steps only; ±0.7 kcal/mol)

CSC[C:1](Cl)(C(C)=[NH:4])[CH2:2][NH2:3]>>CSC/[C:1](Cl)=C(\C)[NH2:4].[CH2:2]=[NH:3]
broken C1–C2, N3–H5; formed N4–H5
ΔE = +23.1 kcal/mol

CSCC(Cl)(CN)[C:1]([CH3:2])=[NH:3]>>CSCC(Cl)(CN)[C:1]#[N:3].[CH4:2]
broken C1–C2, N3–H4; formed C2–H4
ΔE = +7.8 kcal/mol

CC(=N)[C:3](Cl)([CH2:2][S:1]C)[CH2:4]N>>CC(=N)[C:3](Cl)([S:1]C)[CH2:2][CH2:4]N
broken S1–C2, C3–C4; formed S1–C3, C2–C4
ΔE = +1.6 kcal/mol

C[C:5](=N)[C:4](Cl)(CN)[CH2:3][S:2][CH3:1]>>C[CH:5]=N.NC[C:4](Cl)=[CH2:3].[CH2:1]=[S:2]
broken C1–H6, S2–C3, C4–C5; formed C5–H6
ΔE = +52.3 kcal/mol

CSCC(Cl)(CN)[C:1]([CH3:2])=[NH:3]>>CSCC(Cl)(CN)/[CH:1]=[N:3]/[CH3:2]
broken C1–C2, N3–H4; formed C1–H4, C2–N3
ΔE = +7.2 kcal/mol

CSC[C:1](Cl)(CN)[C:2](C)=[NH:3]>>CSC[CH:1](Cl)CN.C[C:2]#[N:3]
broken C1–C2, N3–H4; formed C1–H4
ΔE = +3.2 kcal/mol

* * *

C=C/C(C)=[C:1](\[NH2:2])[CH2:3][N:4](C)C>>C=CC(C)=[C:1]=[NH:2].C[NH+:4](C)[CH2-:3]
broken C1–C3, N2–H5; formed N4–H5
ΔE = +100.1 kcal/mol